Lowest calculated barriers found (gas phase, electronic energies; relative to the pair in contact; ±2 kJ/mol)

reactant: C[O-].O=[N+]([O-])C1CN1
product: COCNC=[N+]([O-])[O-]
barrier: 44 kJ/mol
reaction energy: -151 kJ/mol